Calculated barriers (gas phase, electronic energies; ±0.5 kcal/mol)

reaction, barrier (kcal/mol)
C#CCO/C=N/C >> C=C=CN(C)C=O  32.9
C#CCO/C=N/C >> C#CCN(C)C=O  54.1
C#CCO/C=N/C >> C=C=C.CN=C=O  54.2